Computed reactions and barriers (electronic energies, gas phase; ±0.5 kcal/mol)

CC(/C=[CH:1]/C)=[N:2]\C>>CC1=C[CH:1](C)[N:2]1C
formed C1–N2
activation energy 44.4 kcal/mol   ΔE +16.0 kcal/mol

C/C=[CH:1]/C(C)=[N:2]/C>>CC=[C:1]=C(C)[NH:2]C
broken C1–H3; formed N2–H3
activation energy 64.2 kcal/mol   ΔE +18.1 kcal/mol

CC(/C=C/[CH3:1])=[N:2]\C>>C/C(=C/C=[CH2:1])[NH:2]C
broken C1–H3; formed N2–H3
activation energy 66.2 kcal/mol   ΔE +3.8 kcal/mol

CC(/C=[CH:1]/C)=N\[CH3:2]>>C/C(=C/[CH2:1]C)N=[CH2:2]
broken C2–H3; formed C1–H3
activation energy 70.6 kcal/mol   ΔE +4.2 kcal/mol

CC(/C=[CH:1]/C)=N\[CH3:2]>>C/C(=C\[CH2:1]C)N=[CH2:2]
broken C2–H3; formed C1–H3
activation energy 87.5 kcal/mol   ΔE +3.9 kcal/mol